Easiest reactions found, calculated (gas phase, electronic energies; products apart; closed-shell steps only; machine-learned potential, ±0.8 kcal/mol)

# C/C=C(/C)C(C)/C(=C/C)NC
  C/C=C(/C)CC.CC=C=NC   barrier 108.8 kcal/mol; ΔE 27.8 kcal/mol